Isomers, calculated energies in kcal/mol (gas phase, no zero-point energy; best shapes found; from a machine-learned potential)

CC[C@](F)(S)[C@H](C)C=O ≈ CC[C@@](F)(S)[C@H](C)C=O < CC[C@@H](O)[C@@H](C)C(F)=S ≈ CC[C@H](O)[C@@H](C)C(F)=S < C[C@@H]1[C@H](O)[C@@H](C)[C@]1(F)S
0, 0, 2 ± 1, 2 ± 1, 9 ± 1

CC1=CCC=C1Br < C=C1CCC=C1Br < C=C1C=C(C)C1Br < C=C1C=C(Br)C1C < CC1=C(Br)[C@@H]2C[C@H]12 < CC1=C2[C@@H]1[C@H]2CBr
0, 3 ± 1, 25 ± 1, 28 ± 1, 43 ± 1, 74 ± 1

CSN(C)S/C(=C/CN)CO < CSN(C)S[C@@H](CO)[C@@H]1CN1 ≈ CSN(C)SC1(CCN)CO1
0, 9 ± 1, 9 ± 1

C=C1CC=NCO1 < C=C1C[C@@H]2N[C@@H]2O1 < CC(=O)CC1C=N1 < C=C(O)CC1C=N1 < C=C1C[CH-][NH+]=CO1 ≈ C=C=C[C@@H]1N[C@@H]1O
0, 12 ± 1, 19 ± 1, 29 ± 1, 36 ± 1, 36 ± 1

CC(=O)N=S ≈ CC12N=S1O2 < C=C(O)N=S < C[N+]([S-])=C=O < C=C([O-])[NH+]=S
0, 0, 5 ± 2, 7 ± 2, 16 ± 2

CC1=CC(=O)OC(=O)CC1=O < CC1(C=C=O)OC(=O)CC1=O < CC1(C=C=O)OC(O)=CC1=O < CC(=C=C=O)C(=O)CC(=O)O < C=C1C(=C=O)C1(O)CC(=O)O < CC1=C=C(O)OC(O)=CC1=O < C[C@@]12C#CO[C@@](O)(CC1=O)O2
0, 10 ± 1, 18 ± 1, 28 ± 1, 51 ± 1, 55 ± 1, 90 ± 1

CCCCC(=N)F < FNC1CCCC1 < CCCC/C=N\F
0, 45 ± 1, 48 ± 1

CC1(C)CCC(Cl)(C#N)S1 < C=C(C)CCC(S)(Cl)C#N < C=C(C)CCC1(Cl)SC1=N
0, 22 ± 1, 35 ± 1

C/C=C1\OC12C=CC(C)=N2 < CC#COC1=NC(C)=CC1 < CC#COC1=CCC(C)=N1 < CC#COC1C=CC(C)=N1
0, 8 ± 1, 10 ± 1, 14 ± 1

O=C(Cl)C([SiH3])CBr < O=C(Br)C([SiH3])CCl < O=C(Cl)C(Br)C[SiH3] < [SiH3][C@@H]1CO[C@@]1(Cl)Br
0, 1 ± 1, 3 ± 1, 31 ± 1